Computed reactions, easiest found (gas phase, no zero-point energy; reactants and products apart; closed-shell steps only; machine-learned potential)

reaction, reaction energy, barrier (kcal/mol)
COC(CP)N=C(C)C>>COC1CPC(C)(C)N1,-16.0 ± 0.7,44.5 ± 0.6
COC(CP)N=C(C)C>>C=O.CC(C)/N=C/CP,12.2 ± 0.6,46.7 ± 0.6
COC(CP)N=C(C)C>>C=C(C)/N=C/CP.CO,17.1 ± 0.6,52.4 ± 0.6
COC(CP)N=C(C)C>>C=O.CC(C)/N=C\CP,15.7 ± 0.6,55.2 ± 0.6
COC(CP)N=C(C)C>>C=C(C)NC(CP)OC,2.2 ± 0.6,63.6 ± 0.6
COC(CP)N=C(C)C>>C=C(C)/N=C/OC.CP,12.4 ± 0.6,65.6 ± 0.6
COC1(C)OC1=O>>COC(C)=O.[C-]#[O+],-28.7 ± 0.3,22.4 ± 0.3
COC1(C)OC1=O>>C=C(OC)C(=O)O,-18.7 ± 0.3,28.2 ± 0.3
COC1(C)OC1=O>>COC(=O)C(C)=O,-26.7 ± 0.3,38.0 ± 0.3
C/C=C1\NS1.C1=C2CN=C2C1>>C[C@H](C1=NS1)[C@@H]1CC2=NC[C@H]21,-60.2 ± 0.8,10.1 ± 0.8
C/C=C1\NS1.C1=C2CN=C2C1>>CC1[C-]2N[S+]2C2CC3=NCC312,-24.8 ± 0.9,13.8 ± 0.8
C/C=C1\NS1.C1=C2CN=C2C1>>C=C[C@]1([C@@]23CC=C2CN3)NS1,-49.5 ± 0.8,19.0 ± 0.8
C/C=C1\NS1.C1=C2CN=C2C1>>C=C[C@]1([C@@]23CCC2=NC3)NS1,-59.8 ± 0.8,19.2 ± 0.8
C/C=C1\NS1.C1=C2CN=C2C1>>C[C@H]1N2CC3=C2C[C@@H]3[C@@]12NS2,-25.3 ± 0.8,22.8 ± 0.8
CC(C)C(C)(C)C=C=N>>CC(C)[C@]1(C)C[C@@H]1C=N,-2.0 ± 0.6,63.9 ± 2.1
CC(C)C(C)(C)C=C=N>>C.C/C(=C\C#N)C(C)C,-11.1 ± 0.6,82.0 ± 0.6
Cl/C=C1/CCS1.FC1NNCS1>>F[C@H]1SCNN1[C@]1(CCl)CCS1,-21.4 ± 0.9,50.8 ± 0.8
Cl/C=C1/CCS1.FC1NNCS1>>FC1NN(CC/C(S)=C/Cl)CS1,-17.9 ± 0.8,53.4 ± 0.9
C=N[C@H]1O[C@](C)(S)CC[C@H]1C>>C=N[C@@H](O)[C@H](C)CCC(C)=S,12.5 ± 0.8,41.2 ± 0.8
C=N[C@H]1O[C@](C)(S)CC[C@H]1C>>C=N[C@@H](OC(C)=S)[C@H](C)CC,7.3 ± 0.8,84.1 ± 0.8
C=N[C@H]1O[C@](C)(S)CC[C@H]1C>>C.C=N[C@H]1OC(=S)CC[C@H]1C,12.8 ± 0.8,91.1 ± 2.2
C#CNC(=C)C(C)F>>C=C1N[C]CCC1F,-1.6 ± 0.6,60.5 ± 0.6
C#CNC(=C)C(C)F>>C#CC(C)F.C=C=N,25.0 ± 0.6,64.2 ± 0.6
C#CNC(=C)C(C)F>>C#C/N=C(/C)C(C)F,-5.2 ± 0.6,64.4 ± 0.6
C#CNC(=C)C(C)F>>C#CNC(=C)C=C.F,13.7 ± 0.6,67.7 ± 0.6
C#CNC(=C)C(C)F>>CC(F)C1=NC=CC1,-40.2 ± 0.6,72.4 ± 0.6
C#CNC(=C)C(C)F>>C=C1CC(F)C(=C)N1,-36.1 ± 0.6,81.7 ± 0.6
C[C@H](SF)C1=NC(=O)C[C@@H]1N>>C=C(O)/N=C(\C=N)C(C)SF,29.7 ± 0.8,57.0 ± 0.8
C[C@H](SF)C1=NC(=O)C[C@@H]1N>>C[C@H](SF)C(=N)[C@@H](N)C=C=O,27.0 ± 0.8,91.3 ± 0.8